Addition, calculated barrier (electronic energies, gas phase; relative to separate molecules; closed-shell steps only)

(barrier; kJ/mol)
C=CC=O.C=P → C=PC(C)C=O: 141 ± 2
C1=CCC=C1.CP(C)CN → CP(C)[C@H](N)[C@@H]1C=CCC1: 191 ± 9
C=CC=O.C=P → C=C=COPC: 148 ± 2
C#N.CO/C=C/C=O → COC=C=COC=N: 255 ± 2
BC.C#CCN → CB/C=C/CN: -6 ± 2
CS.NCCC(=O)O → NCCC(O)(O)CS: 342 ± 2